Calculated reactions, lowest barriers found (gas phase, no zero-point energy; products in contact; ±1.3 kJ/mol)

From CC(C)C(C)(C)C[OH2+]
* C[C+](C)CC(C)C.O, reaction energy -17 kJ/mol   activation energy 54 kJ/mol  (loss of water)
* CC[C+](C)C(C)C.O, reaction energy -19 kJ/mol   activation energy 56 kJ/mol  (loss of water)
* CC(C)=C[OH2+].CCC, reaction energy +83 kJ/mol   activation energy 436 kJ/mol